Computed reactions and their energies (electronic energies, gas phase; relative to the pair in contact; products in contact; machine-learned potential, ±3 kJ/mol)

reaction, reaction energy (kJ/mol)
FC(F)(F)c1ccc(C2CS2)cc1.[OH-] >> OCC([S-])c1ccc(C(F)(F)F)cc1  -155
FC(F)(F)c1ccc(C2CS2)cc1.[OH-] >> FC(F)(F)c1c[c-]c(C2CS2)cc1.O  26
FC(F)(F)c1ccc(C2CS2)cc1.[OH-] >> OC(C[S-])c1ccc(C(F)(F)F)cc1  -152
[F-].c1csc(C2CS2)c1 >> FCC([S-])c1cccs1  -72
[F-].c1csc(C2CS2)c1 >> FC(C[S-])c1cccs1  -57
[F-].c1csc(C2CS2)c1 >> FC1C=CS/C1=C/C[S-]  26
[F-].c1csc(C2CS2)c1 >> C=Cc1cccs1.F[S-]  52
[F-].c1csc(C2CS2)c1 >> F.[S-]/C=C\c1cccs1  -141
[F-].c1csc(C2CS2)c1 >> [CH2-]SC(F)c1cccs1  122